Loss of methanethiol: 7 computed examples (gas phase, electronic energies; products apart; closed-shell steps only; machine-learned potential)

barrier, reaction energy in kcal/mol
CSC(S)PC[SiH3]>>CS.[SiH3]CPC=S  39 ± 1  21 ± 1
CSC(S)PC[SiH3]>>CS.[SiH3]C/P=C/S  63 ± 1  20 ± 1
CSC(S)PC[SiH3]>>CS.[SiH3]C/P=C\S  59 ± 1  18 ± 1
CSC1(N)CC(=O)N1F>>CS.N=C1CC(=O)N1F  52 ± 1  18 ± 1
C=NC(S)(CNC)SC>>C=NC(=S)CNC.CS  34 ± 1  15 ± 1
CCSCC(CN)SC>>CCSC/C=C/N.CS  75 ± 2  17 ± 1
C=C(C#CCCl)SC>>C=C=C=C=CCl.CS  66 ± 1  42 ± 1